Calculated start, saddle point and product (gas phase, no zero-point energy; machine-learned potential, ±0.5 kcal/mol)

C/N=C/C(F)(F)F.[F-] → F.[CH2-]/N=C/C(F)(F)F (hydrogen transfer between molecules)

12
reactant, positions in Å
C 0.3 -0.2 -0.6
N 0.3 -0.1 0.6
C -1.0 -0.5 1.3
C 1.6 0.2 -1.4
F 1.4 1.3 -2.2
F 1.9 -0.8 -2.2
F 2.6 0.5 -0.6
H -0.5 -0.4 -1.3
H -0.8 -0.9 2.2
H -1.6 -1.1 0.7
H -1.6 0.5 1.4
F -2.6 1.7 1.5

12
transition state, 1.6 kcal/mol above the reactant
C 0.3 -0.2 -0.7
N 0.2 -0.2 0.6
C -1.0 -0.5 1.3
C 1.5 0.2 -1.4
F 1.4 1.3 -2.2
F 2.0 -0.8 -2.2
F 2.6 0.5 -0.6
H -0.5 -0.5 -1.3
H -0.8 -0.9 2.2
H -1.7 -1.1 0.7
H -1.7 0.7 1.4
F -2.4 1.6 1.6

12
product, -0.3 kcal/mol relative to the reactant
C 0.3 -0.3 -0.7
N 0.2 -0.3 0.6
C -0.9 -0.6 1.2
C 1.5 0.1 -1.4
F 1.4 1.2 -2.2
F 2.0 -0.8 -2.3
F 2.5 0.4 -0.6
H -0.5 -0.6 -1.4
H -0.8 -0.8 2.3
H -1.7 -1.1 0.7
H -1.7 1.0 1.5
F -2.3 1.8 1.7

Changing bonds at start, saddle and product (Å; atoms numbered as listed): C3–H11 1.15, 1.35, 1.75; H11–F12 1.55, 1.19, 0.98


NC/C=N\CCl → C=NC(Cl)CN ([1,3] shift of a group)

13
reactant, positions in Å
C 0.3 -0.8 -0.4
N 0.2 -0.3 -1.6
C -0.2 1.0 -2.0
C 0.1 -0.1 1.0
N 0.3 -1.2 2.0
Cl -0.4 2.3 -0.8
H 0.7 -1.8 -0.3
H -1.1 0.9 -2.5
H 0.6 1.4 -2.7
H 0.8 0.7 1.1
H -0.9 0.3 1.0
H -0.4 -1.8 2.0
H 0.4 -0.7 2.9

13
transition state, 32.4 kcal/mol above the reactant
C 0.5 -0.7 -0.4
N -0.0 -0.3 -1.4
C -0.5 0.5 -2.3
C 0.2 -0.1 1.0
N 0.1 -1.2 1.9
Cl 0.4 2.7 -0.6
H 1.3 -1.5 -0.4
H -1.4 0.3 -2.8
H 0.1 1.5 -2.3
H 1.0 0.6 1.2
H -0.7 0.5 0.9
H -0.8 -1.6 1.9
H 0.3 -0.9 2.9

13
product, -3.6 kcal/mol relative to the reactant
C 0.3 -0.3 -0.4
N -0.7 -0.0 -1.4
C -0.4 0.8 -2.3
C -0.3 -0.1 1.0
N 0.6 -0.7 2.0
Cl 1.9 0.5 -0.6
H 0.6 -1.4 -0.5
H -1.2 1.0 -3.0
H 0.5 1.3 -2.4
H -0.3 1.0 1.1
H -1.3 -0.4 1.0
H 0.3 -1.6 2.2
H 0.4 -0.2 2.9

Bond lengths, start to saddle to product (Å; atoms in order): C3–Cl6 1.83, 2.85, 2.95; C1–Cl6 3.20, 3.36, 1.81